Easiest reactions found, calculated (gas phase, electronic energies; products apart; from a machine-learned potential)

Reactant: CO[C@@H](C)[C@@](C)(Br)[C@@H](C)Br
Product: Br.C=C([C@H](C)OC)[C@@H](C)Br
Barrier: 207 ± 3 kJ/mol
Reaction energy: 81 ± 3 kJ/mol

Reactant: CO[C@@H](C)[C@@](C)(Br)[C@@H](C)Br
Product: Br.C=C[C@](C)(Br)[C@H](C)OC
Barrier: 224 ± 3 kJ/mol
Reaction energy: 90 ± 3 kJ/mol

Reactant: CO[C@@H](C)[C@@](C)(Br)[C@@H](C)Br
Product: Br.CO/C(C)=C(\C)C(C)Br
Barrier: 234 ± 3 kJ/mol
Reaction energy: 72 ± 3 kJ/mol

Reactant: CO[C@@H](C)[C@@](C)(Br)[C@@H](C)Br
Product: COC(C)([C@@H](C)Br)[C@@H](C)Br
Barrier: 239 ± 3 kJ/mol
Reaction energy: 9 ± 3 kJ/mol

Reactant: CO[C@@H](C)[C@@](C)(Br)[C@@H](C)Br
Product: C=C[C@@](C)(Br)[C@@H](C)Br.CO
Barrier: 311 ± 3 kJ/mol
Reaction energy: 73 ± 3 kJ/mol

Reactant: CO[C@@H](C)[C@@](C)(Br)[C@@H](C)Br
Product: C.CC(=O)[C@@](C)(Br)[C@@H](C)Br
Barrier: 367 ± 9 kJ/mol
Reaction energy: -20 ± 3 kJ/mol